Calculated reaction energies (electronic energies, gas phase; products in contact; from a machine-learned potential, ±0.5 kcal/mol)

reaction, reaction energy (kcal/mol)
COc1ccc(CC(=O)O[O-])cc1 -> COc1ccc(CC2([O-])OO2)cc1 | 9
COc1ccc(CC(=O)O[O-])cc1 -> COC1=CC=C(CC(=O)[O-])[C@H]2O[C@@H]12 | -32
COc1ccc(CC(=O)O[O-])cc1 -> C=C([O-])OOc1ccc(OC)cc1 | 19
COc1ccc(CC(=O)O[O-])cc1 -> COc1ccc(COC(=O)[O-])cc1 | -76
COc1ccc(CC(=O)O[O-])cc1 -> COc1ccc(/C=C(\[O-])[OH+][O-])cc1 | 35
COc1ccc(CC(=O)O[O-])cc1 -> COc1cc[c-]cc1.O=C1COO1 | 66